Computed reactions, easiest found (gas phase, no zero-point energy; ±0.03 eV)

From C[C@@H]1N[SiH2][C@H]2C(=S)[C@@H]1C=C2Br
* C/C=N/[SiH2][C@H]1C(=S)C=C[C@@H]1Br, activation energy 2.14 eV, reaction energy 0.36 eV
* C[C@@H]1N[SiH2]C2=C(S)[C@@H]1C=C2Br, activation energy 2.66 eV, reaction energy 1.36 eV
* C[C@@H]1N[SiH2][C@@H]2C(Br)=CC1=C2S, activation energy 2.79 eV, reaction energy 1.31 eV